Calculated relative energies of isomers, kcal/mol (electronic energies, gas phase; best shapes found; ±0.7 kcal/mol)

isomer,energy
NC1(O)CSCC1=O,0.0
CSCC(=O)C(=N)O,5.5
CS/C=C(/O)C(=N)O,15.0
CSCC1(O)NC1=O,35.0

---

isomer,energy
C[C@H]1SCS[C@](C)(O)[C@@H]1CP,0.0
C[C@H]1SCS[C@@](C)(O)[C@H]1CP,0.4
C=C([C@@H](C)O)[C@H](C)SCSP,10.7
C/C(O)=C(\CP)C(C)SCS,14.1